Loss of methylamine: 8 computed examples (gas phase, no zero-point energy; products apart; closed-shell steps only; machine-learned potential, ±3 kJ/mol)

reaction energy, barrier in kJ/mol
- CCCN(C=C=N)NC → CCC/N=C\C#N.CN: -132, 132
- C=COC(O)(C#CC)NC → C=COC(=O)C#CC.CN: 16, 153
- C/N=C(/[C@H]1CO1)[C@H](N)NC → C/N=C(\C=N)C1CO1.CN: 72, 246
- C=C(CC(CC)NC)NC → C=C(C/C=C/C)NC.CN: 75, 300
- C=C[C@H](C)[C@H](C)NC → C=C/C(C)=C\C.CN: 57, 300
- CCC(C)CNC → C=C(C)CC.CN: 64, 301
- CNC(C)(Br)SC → C=C(Br)SC.CN: 112, 314
- CC1(C)CC1(O)CN → CC1(C)CC1=O.CN: 122, 420